Loss of formaldehyde: 12 computed examples (gas phase, electronic energies; reactants and products apart; closed-shell steps only; from a machine-learned potential)

(barrier, reaction energy; kJ/mol)
CN1OCSC1N | C=O.CN1SC1N | 242 ± 9 | 26 ± 2
COC(=C=O)C1=C(F)CN1 | C=O.O=C=C=C1NCC1F | 244 ± 3 | -19 ± 3
C=C(/C=C/C)CO | C=C/C=C/C.C=O | 384 ± 1 | 83 ± 1
CC(C)(CO)C(F)F | C=O.CC(C)C(F)F | 404 ± 3 | 83 ± 2
CC[C@](CO)(OC)[C@@H](C)O | C=O.CC[C@H](OC)[C@@H](C)O | 399 ± 2 | 77 ± 2
C/C(CO)=N/P.NSCCN1NO1 | C/C=N/P.C=O.NSCCN1NO1 | 266 ± 4 | 88 ± 4
C=C(Br)C(C)(CF)C(=O)CO | C=C(Br)C(C)(C=O)CF.C=O | 436 ± 9 | 113 ± 3
COC(=S)C(C)(N)OC | C=O.COC(C)(N)C=S | 316 ± 3 | 110 ± 3
C=C1CC=C(F)C1(C)C=O | C=C1C=CC(F)=C1C.C=O | 246 ± 4 | 95 ± 3
OCCC(=S)C(Br)CO | C=O.OCC/C(S)=C\Br | 167 ± 3 | 99 ± 3
CC/C(CO)=N\S | C=O.CC/C=N\S | 414 ± 2 | 104 ± 2
CCN(C)CC(O)CO | C=O.CCN(C)CCO | 439 ± 3 | 118 ± 3